Computed reactions, easiest found (gas phase, no zero-point energy; ±2 kcal/mol)

reactant: CC1=C2C(S)N2C1
product: CC1=C(C=[SH+])[N-]C1
barrier: 11.8 kcal/mol
reaction energy: -14.6 kcal/mol